Isomers by computed energy, kJ/mol (electronic energies, gas phase; best shapes found; from a machine-learned potential)

isomer,energy
CCC1(S)CCP1C,0
CC[C@]1(S)[C@@H](C)P1C,14 ± 2
C=CC(S)(CC)PC,40 ± 2

---

isomer,energy
O=CN(CC(F)(F)F)C(F)(F)F,0
FC(F)(F)C/N=C/OC(F)(F)F,54 ± 4
FCC(F)(F)/N=C/OC(F)(F)F,85 ± 4
C=NC(OC(F)(F)F)C(F)(F)F,86 ± 4
FC(F)(F)C/C=N/OC(F)(F)F,157 ± 4

---

isomer,energy
O=C1C=CN(Cl)C(O)C1,0
O=C1C[C@H]2O[C@@H]1CN2Cl,36 ± 3
O=CCC(=O)C/C=N/Cl,39 ± 3
O=CCC(=O)/C=C\NCl,43 ± 3
O=C1C[C@H]2O[C@@H](C1)N2Cl,72 ± 3
C=C(O)/C=C\N(Cl)C=O,77 ± 3

---

isomer,energy
C/N=C\C#N,0
C=[NH+][CH-]C#N,90 ± 2
C=NC=C=N,104 ± 2
C=NC1C=N1,166 ± 1